Computed activation energies (gas phase, no zero-point energy; relative to separate molecules; closed-shell steps only)

reaction, barrier (kJ/mol)
CCC(C)OC(=O)Cc1ccccc1>>C=CCC.O=C(O)Cc1ccccc1  219 ± 2
C/C(=C/F)CCl.S=NCC#CS>>C[C@H](CCl)[C@@H](F)S/N=C/C#CS  74 ± 9
C/C(=C/F)CCl.S=NCC#CS>>C[C@H](CCl)[C@@H](F)C(=C=S)CN=S  82 ± 9
C/C(=C/F)CCl.S=NCC#CS>>CC(CF)(CCl)C(=C=S)CN=S  98 ± 9
CC(C)CC(=O)OC(C)CC(=O)O>>C=CCC(=O)O.CC(C)CC(=O)O  225 ± 2
CC(C)CC(=O)OC(C)CC(=O)O>>CC(C)C=C=O.CC(O)CC(=O)O  326 ± 2
C=C(C)OC(N)(O)CC>>CC(C)=O.CCC(N)=O  83 ± 3
C=C(C)OC(N)(O)CC>>C=C(C)O.CCC(N)=O  108 ± 3
C=C(C)OC(N)(O)CC>>C=C(C)OC(=O)CC.N  165 ± 3
C=C(C)OC(N)(O)CC>>C=C(C)OC(=N)CC.O  213 ± 3
C=C(C)OC(N)(O)CC>>C=C(C)OC(N)=O.CC  331 ± 3
CCC1(COC)CCC=N1>>C=C.COCC1=NCCC1  255 ± 3
CCC1(COC)CCC=N1>>CCC12CCCN1COC2  316 ± 9
CCC1(COC)CCC=N1>>C/C=C\N=C(\CC)COC  394 ± 3
COCCCCSC>>C=CCCSC.CO  306 ± 2
COCCCCSC>>C=CCCOC.CS  329 ± 2